Calculated reaction path (gas phase, electronic energies; ±0.5 kcal/mol)

CP(N)C(C)(C)O → C=C(C)P(C)N.O (loss of water)

19
reactant, positions in Å
C -1.503 1.576 0.394
P -1.011 0.275 -0.799
N -2.031 -0.974 -0.263
C 0.632 -0.231 -0.039
C 1.175 -1.417 -0.814
C 1.618 0.926 -0.069
O 0.462 -0.705 1.305
H -0.877 2.460 0.282
H -2.530 1.856 0.169
H -1.471 1.232 1.430
H -2.248 -1.663 -0.964
H -1.756 -1.412 0.607
H 0.477 -2.252 -0.783
H 1.348 -1.145 -1.854
H 2.116 -1.741 -0.368
H 2.594 0.582 0.278
H 1.295 1.740 0.579
H 1.724 1.319 -1.080
H 0.306 0.054 1.872

19
transition state, 63 kcal/mol above the reactant
C -1.486 1.561 0.389
P -1.164 0.291 -0.875
N -1.898 -1.048 -0.182
C 0.593 -0.020 -0.612
C 1.127 -1.319 -0.840
C 1.536 1.112 -0.402
O 0.409 -0.865 1.484
H -1.029 2.510 0.112
H -2.563 1.700 0.450
H -1.096 1.213 1.347
H -2.218 -1.763 -0.813
H -1.366 -1.399 0.617
H 0.483 -2.034 -1.340
H 2.171 -1.357 -1.136
H 1.060 -1.535 0.353
H 2.498 0.741 -0.056
H 1.153 1.840 0.308
H 1.686 1.613 -1.362
H 0.422 -0.761 2.443

19
product, 8 kcal/mol relative to the reactant
C -1.369 1.497 0.342
P -1.073 0.344 -1.051
N -1.842 -1.030 -0.454
C 0.723 0.058 -0.822
C 1.245 -1.174 -0.760
C 1.599 1.280 -0.861
O -0.158 -1.232 2.119
H -0.837 2.433 0.173
H -2.435 1.711 0.372
H -1.062 1.067 1.295
H -2.119 -1.718 -1.130
H -1.549 -1.426 0.430
H 0.615 -2.054 -0.757
H 2.318 -1.328 -0.740
H 0.540 -1.095 1.469
H 2.650 1.007 -0.944
H 1.471 1.880 0.042
H 1.337 1.916 -1.708
H 0.267 -1.655 2.867

Changing bonds at start, saddle and product (Å; atoms numbered as listed): C4–O7 1.44, 2.27, 3.33; C5–H15 1.09, 1.22, 2.34; O7–H15 2.57, 1.47, 0.96